Isomers, calculated energies in kcal/mol (gas phase, electronic energies; best shapes found; ±0.5 kcal/mol)

| isomer | energy |
|---|---|
| C/C(F)=C/CC#N | 0 |
| CC(F)/C=C/C#N | 1 |
| C=C(F)CCC#N | 1 |
| CC(F)/C=C\C#N | 2 |
| C=CC(F)CC#N | 5 |
| N#CCC/C=C/F | 5 |
| N#CC/C=C\CF | 8 |
| N#CCC1(F)CC1 | 11 |
| N#CC[C@@H]1C[C@@H]1F | 13 |
| [C-]#[N+]CC(F)C=C | 28 |
| N=C1C[C@H]2[C@@H](F)[C@@H]12 | 34 |

| isomer | energy |
|---|---|
| O/C=C1/[C@H]2C=CC[C@@H]12 | 0 |
| C#C/C=C(\C=C)CO | 11 |
| OCC1=CCC=C=C1 | 23 |
| OCC1=CC#CCC1 | 36 |

| isomer | energy |
|---|---|
| C=C(C)OC(C)=O | 0 |
| CC(=O)CCC=O | 0 |
| C/C=C/OC(C)=O | 1 |
| C=CCOC(C)=O | 3 |
| CC(=O)OC1CC1 | 10 |
| C=C(O)OC1CC1 | 35 |

| isomer | energy |
|---|---|
| CC(=O)C(N)CCCO | 0 |
| NC(CC=O)CCCO | 9 |
| N[C@@H](CCCO)[C@H]1CO1 | 28 |

| isomer | energy |
|---|---|
| C=CCC(N)CC(C)=O | 0 |
| C=C(C)C(N)CC(C)=O | 0 |
| CC(=O)CC(N)C1CC1 | 4 |
| C/C(O)=C/C(N)C1CC1 | 13 |
| C=C(O)CC(N)C1CC1 | 17 |

| isomer | energy |
|---|---|
| C=C/C(C)=N/C(Cl)=C=O | 0 |
| C=C/C(C)=N\C(Cl)=C=O | 1 |
| C=C=CC/N=C(/Cl)C=O | 14 |
| CC1=CCN1C(Cl)=C=O | 20 |

| isomer | energy |
|---|---|
| CC(=O)O[C@H](C)[C@H](C)OP | 0 |
| CC(=O)[C@@H](C)O[C@@H](C)OP | 15 |
| C=C(O)[C@@H](C)O[C@@H](C)OP | 25 |

| isomer | energy |
|---|---|
| CC(=N)[C@@H](C)[C@@H](C)Br | 0 |
| C/C(N)=C(/C)C(C)Br | 2 |
| C/C=C(/C)C(C)(N)Br | 6 |

| isomer | energy |
|---|---|
| O=C1N=C(S)CCO1 | 0 |
| O=C1OCCC2SN12 | 23 |
| C=CC1SN1C(=O)O | 26 |
| OC1=NSC=CCO1 | 26 |

| isomer | energy |
|---|---|
| C1C[C@@H]2C[C@H]1C[SiH2]2 | 0 |
| CC1CC=C[SiH2]C1 | 5 |
| C=C1CC(C)C[SiH2]1 | 11 |
| C[C@@H]1C[C@H]2C[Si@H]2C1 | 24 |
| C=CC[SiH2]/C=C/C | 25 |
| C=CC[SiH2]CC=C | 27 |
| C#C[SiH2]CC(C)C | 31 |